Computed barriers for different R in [R]C1CO1 with hydroxyborane (electronic energies, gas phase; relative to separate molecules; lowest routes found; from a machine-learned potential)

R = 4-(trifluoromethyl)phenyl: BO.FC(F)(F)c1ccc(C2CO2)cc1 → OBOCCc1ccc(C(F)(F)F)cc1

barrier, kJ/mol
BO.CSC1CO1 → CSCCOBO: 88 ± 2
BO.c1csc(C2CO2)c1 → OBOCCc1cccs1: 114 ± 3
BO.CCC1CO1 → CCCCOBO: 128 ± 2
BO.FC(F)(F)c1ccc(C2CO2)cc1 → OBOCCc1ccc(C(F)(F)F)cc1: 131 ± 4
BO.c1ccc(CC2CO2)cc1 → OBOCCCc1ccccc1: 140 ± 4
BO.CC1CO1 → CCCOBO: 145 ± 2
BO.C#CC1CO1 → C#CCCOBO: 146 ± 2
BO.ClCC1CO1 → OBOCCCCl: 151 ± 2
BO.ClC1CO1 → OBOCCCl: 162 ± 2
BO.FC(F)C1CO1 → OBOCCC(F)F: 169 ± 2